Calculated reactions, lowest barriers found (gas phase, no zero-point energy; relative to separate molecules; products apart, ions in contact)

Start: CC(=C=S)CCO

| product | barrier (eV) | reaction energy (eV) |
|---|---|---|
| CC1=C(S)OCC1 | 1.24 ± 0.02 | -0.62 ± 0.02 |
| C[C@@]1(C=S)C[C@@H]1O | 1.83 ± 0.09 | 0.08 ± 0.02 |
| C=C(C)C=S.C=O | 2.15 ± 0.02 | 0.57 ± 0.02 |
| CC1CCOC1=S | 2.35 ± 0.02 | -1.20 ± 0.02 |
| C=CC(C)=C=S.O | 3.00 ± 0.02 | 0.31 ± 0.02 |

Start: C=C(F)CC(C)O

| product | barrier (eV) | reaction energy (eV) |
|---|---|---|
| C=C(C)F.CC=O | 1.86 ± 0.02 | 0.57 ± 0.02 |
| C[C@@H]1C[C@](C)(F)O1 | 2.88 ± 0.02 | -0.17 ± 0.02 |
| C=C(F)/C=C/C.O | 2.97 ± 0.02 | 0.46 ± 0.02 |
| C=CCC(=C)F.O | 3.11 ± 0.02 | 0.69 ± 0.02 |
| C=C=CC(C)O.F | 3.19 ± 0.02 | 1.19 ± 0.02 |
| C#CCC(C)O.F | 3.28 ± 0.02 | 1.13 ± 0.02 |
| C[C@@H]1C[C@@H](F)CO1 | 3.84 ± 0.02 | -0.33 ± 0.02 |
| C.C=C(F)CC=O | 4.07 ± 0.02 | 0.61 ± 0.02 |

Start: CC(O)(O)C(C)(F)C(=O)F

| product | barrier (eV) | reaction energy (eV) |
|---|---|---|
| C/C(F)=C(/O)F.CC(=O)O | 1.75 ± 0.03 | 1.02 ± 0.03 |
| C[C@@]1(O)OC(=O)[C@@]1(C)F.F | 1.89 ± 0.03 | 0.63 ± 0.03 |
| CC(=O)C(C)(F)C(=O)F.O | 2.05 ± 0.03 | 0.49 ± 0.03 |
| C[C@@]1(F)[C@](C)(O)O[C@@]1(O)F | 2.56 ± 0.03 | 0.54 ± 0.03 |
| C=C(O)C(C)(F)C(=O)F.O | 3.14 ± 0.03 | 0.98 ± 0.03 |
| CC(=O)C(C)(O)F.F.[C-]#[O+] | 3.15 ± 0.03 | 0.62 ± 0.03 |
| C.CC(F)(C(=O)O)C(=O)F | 3.78 ± 0.03 | 0.19 ± 0.03 |

Start: C=C(C(C)=O)N(O)CC

| product | barrier (eV) | reaction energy (eV) |
|---|---|---|
| CC/[N+]([O-])=C(/C)C(C)=O | 1.25 ± 0.03 | -0.37 ± 0.03 |
| C=C(/N=C\C)C(C)=O.O | 2.59 ± 0.03 | -1.07 ± 0.03 |
| C=C(/N=C/C)C(C)=O.O | 2.67 ± 0.03 | -1.16 ± 0.03 |
| C=C=C(C)O.CCN=O | 2.72 ± 0.03 | 2.13 ± 0.03 |
| C=C(O)C(=C)N(O)CC | 2.94 ± 0.03 | 0.42 ± 0.03 |
| C.C=C1C(=O)ON1CC | 3.52 ± 0.03 | 0.45 ± 0.03 |

Start: C=C[C@@]1(N=C)CO[C@H]1S

| product | barrier (eV) | reaction energy (eV) |
|---|---|---|
| C=N/C(=C/C)COC=S | 1.25 ± 0.03 | -0.75 ± 0.03 |
| C=N/C(=C\C)COC=S | 1.47 ± 0.03 | -0.72 ± 0.03 |
| C=CC(C=S)(CO)N=C | 1.58 ± 0.03 | -0.33 ± 0.03 |

Start: C/C=C/CPC.CC(=N)C(=N)O

| product | barrier (eV) | reaction energy (eV) |
|---|---|---|
| CPC[C@@H]1NC(C)=C(O)N[C@H]1C | 1.74 ± 0.04 | -0.42 ± 0.04 |
| CPCCC(C)OC(=N)C(C)=N | 2.29 ± 0.04 | -0.46 ± 0.04 |
| C/C=C/CP(C)C(C)(N)C(=N)O | 3.09 ± 0.04 | -0.72 ± 0.04 |

Start: CC[C@@](N)(F)[C@]1(C)CCSC1

| product | barrier (eV) | reaction energy (eV) |
|---|---|---|
| CCC(=N)C1(C)CCSC1.F | 1.91 ± 0.03 | 0.71 ± 0.03 |
| C/C=C(\F)C1(C)CCSC1.N | 3.58 ± 0.03 | 0.96 ± 0.03 |
| CC1CCSC1.CCC(=N)F | 4.51 ± 0.03 | 0.77 ± 0.03 |
| C/C=C(/N)F.CC1CCSC1 | 4.54 ± 0.04 | 1.22 ± 0.03 |
| CC.CC1(C(=N)F)CCSC1 | 4.74 ± 0.03 | 0.72 ± 0.03 |

Start: CCC(O)(CO)C1=CN1

| product | barrier (eV) | reaction energy (eV) |
|---|---|---|
| C=O.CC/C(O)=C1\CN1 | 1.45 ± 0.03 | -0.41 ± 0.03 |
| CC[C@@]1(O)CO[C@@]12[CH-][NH2+]2 | 1.55 ± 0.03 | 0.56 ± 0.03 |
| CCC(O)(CO)C1=NC1 | 3.45 ± 0.09 | -1.56 ± 0.03 |
| CC.O=C(CO)C1=CN1 | 3.89 ± 0.03 | 0.51 ± 0.03 |

Start: N#C[C@@H]1[C@H]2OC[C@@]12O

| product | barrier (eV) | reaction energy (eV) |
|---|---|---|
| N=C=CC1OCC1=O | 1.44 ± 0.02 | -0.11 ± 0.02 |
| C=C(O)C(C#N)C=O | 1.88 ± 0.03 | -1.46 ± 0.02 |
| N#C/C=C/C1(O)CO1 | 1.97 ± 0.09 | -0.86 ± 0.02 |
| N#CC1=CC1(O)CO | 2.83 ± 0.02 | 0.15 ± 0.02 |
| N#CC1COCC1=O | 3.00 ± 0.03 | -1.84 ± 0.02 |

Start: CC(O)=C(N)N.CSC(=O)CS

| product | barrier (eV) | reaction energy (eV) |
|---|---|---|
| CC(O)C(=N)N.CSC(=O)CS | 0.59 ± 0.04 | -0.46 ± 0.04 |
| CC(O)C(N)=[NH2+].CS/C([O-])=C/S | 1.26 ± 0.04 | 0.18 ± 0.04 |
| CC(OC(=O)CS)=C(N)N.CS | 1.63 ± 0.04 | -0.11 ± 0.04 |

Start: CC(C)C1CC(=O)OC(=S)S1

| product | barrier (eV) | reaction energy (eV) |
|---|---|---|
| CC(C)C1CC(=O)SC(=O)S1 | 2.03 ± 0.03 | -0.37 ± 0.03 |
| CC(C)C(C=C=O)SC(O)=S | 2.28 ± 0.03 | 0.88 ± 0.03 |
| CC(C)C(C=C=O)SC(=O)S | 2.39 ± 0.03 | 0.63 ± 0.03 |
| CC(C)/C=C/C(=O)OC(=S)S | 2.73 ± 0.03 | 0.75 ± 0.03 |
| CC(C)/C=C\C(=O)OC(=S)S | 3.08 ± 0.09 | 0.83 ± 0.03 |
| C=C(O)OC(=S)SC=C(C)C | 3.09 ± 0.03 | 1.40 ± 0.03 |
| CC(C)C(=S)CC(=O)OC=S | 3.11 ± 0.09 | 0.75 ± 0.03 |
| CC(C)C1COC(=S)S1.[C-]#[O+] | 3.64 ± 0.03 | 0.43 ± 0.03 |

Start: C/C=N\C=C=S.OC1=CN=NC1

| product | barrier (eV) | reaction energy (eV) |
|---|---|---|
| C/C=N\C=C=S.Oc1cn[nH]c1 | 0.52 ± 0.04 | -0.96 ± 0.04 |
| C/C=[N+]1\C=C([S-])[C@@H]2N=NC[C@@]21O | 0.62 ± 0.04 | -1.57 ± 0.04 |
| C/C=N\[C@@H]1C(=S)[C@]2(O)C=NN1C2 | 0.99 ± 0.04 | -1.11 ± 0.04 |